Calculated relative energies of isomers, kcal/mol (electronic energies, gas phase; best shapes found; machine-learned potential)

isomer,energy
CCNC(O)=C=C=O,0.0
CCOC#CC(=N)O,29.2 ± 0.6
CC1OC1=C=C(N)O,42.2 ± 0.6

isomer,energy
S=C/N=C/Cl,0.0
ClC1N=CS1,4.3 ± 0.4
[C-]#[N+]C(S)Cl,12.9 ± 0.4
ClC1=[NH+][CH-]S1,31.8 ± 0.4

isomer,energy
C=C(F)C(=C)Br,0.0
C=C(F)/C=C\Br,2.2 ± 0.4
FC1=C(Br)CC1,8.1 ± 0.5
C=C1CC1(F)Br,25.6 ± 0.4

isomer,energy
CC(=O)NCC(=O)OC(C)=O,0.0
CC(=O)OC(=O)C/N=C(\C)O,13.0 ± 0.8
CC(=O)OC(=O)C/N=C(/C)O,14.0 ± 0.8

isomer,energy
Pc1ccc[nH]1,0.0
P=C1C=CCN1,14.1 ± 0.4
PC1=NCC=C1,16.5 ± 0.4
PC1=CCC=N1,18.0 ± 0.4

isomer,energy
C/C=C\C=[OH+],0.0
C=CCC=[OH+],11.4 ± 0.3
C=C[CH+]CO,25.6 ± 0.3